Easiest reactions found, calculated (electronic energies, gas phase; reactants and products apart; closed-shell steps only)

# COC1(SNS)CC1
  COC1([SH+]N[S-])CC1   Ea = 210 ± 2 kJ/mol; ΔE 193 ± 2 kJ/mol
  COC(=S)CCNS   Ea = 218 ± 9 kJ/mol; ΔE -116 ± 2 kJ/mol
  C=CC(OC)SNS   Ea = 280 ± 3 kJ/mol; ΔE -12 ± 2 kJ/mol
  CSNS.O=C1CC1   Ea = 311 ± 3 kJ/mol; ΔE 87 ± 2 kJ/mol
  COC1CC1.S=NS   Ea = 470 ± 2 kJ/mol; ΔE 128 ± 9 kJ/mol


# CCBC(=S)CO
  CCB1SC1CO   Ea = 113 ± 2 kJ/mol; ΔE -99 ± 2 kJ/mol
  CCC1(CO)BS1   Ea = 123 ± 2 kJ/mol; ΔE -58 ± 2 kJ/mol
  C=C=S.CCBO   Ea = 141 ± 2 kJ/mol; ΔE -72 ± 2 kJ/mol
  CCBC1(S)CO1   Ea = 205 ± 2 kJ/mol; ΔE 63 ± 2 kJ/mol
  CCB/C(S)=C\O   Ea = 226 ± 2 kJ/mol; ΔE -35 ± 2 kJ/mol
  CCBOCC=S   Ea = 258 ± 2 kJ/mol; ΔE -120 ± 2 kJ/mol


# CNP(C)C(C)=C=C=O
  C/N=P/C.CC#CC=O   Ea = 181 ± 3 kJ/mol; ΔE 143 ± 3 kJ/mol
  C=PNC.CC#CC=O   Ea = 209 ± 3 kJ/mol; ΔE 121 ± 3 kJ/mol
  CC1=C=C(O)N(C)P1C   Ea = 247 ± 3 kJ/mol; ΔE 18 ± 3 kJ/mol
  Cc1cc(=O)n(C)p1C   Ea = 267 ± 3 kJ/mol; ΔE -216 ± 3 kJ/mol
  C.C/N=P/C(C)=C=C=O   Ea = 387 ± 3 kJ/mol; ΔE 112 ± 3 kJ/mol


# C=C(C)ONS.CNOC(O)=S
  C=C(C)ONSC(O)(S)ONC   Ea = 170 ± 4 kJ/mol; ΔE -14 ± 4 kJ/mol
  C=C(C)ON(S)C(=S)ONC.O   Ea = 232 ± 4 kJ/mol; ΔE 3 ± 4 kJ/mol


# C=C(C=N)CC.NC(=S)/C=C\Cl
  CCC1=CN[C@H](C(N)=S)[C@H](Cl)C1   Ea = 93 ± 4 kJ/mol; ΔE -168 ± 4 kJ/mol
  CC[C@]1(C=N)C[C@H](Cl)[C@@H]1C(N)=S   Ea = 139 ± 9 kJ/mol; ΔE -77 ± 4 kJ/mol
  C/C=C(/C=N)CSC(N)/C=C\Cl   Ea = 142 ± 4 kJ/mol; ΔE -17 ± 4 kJ/mol


# CC#CC1C=NN1
  CC#C/C=C/N=N   Ea = 102 ± 2 kJ/mol; ΔE -39 ± 2 kJ/mol
  CC#C[C-]1CN=[NH+]1   Ea = 185 ± 2 kJ/mol; ΔE 69 ± 2 kJ/mol
  C=C=C=CNN=C   Ea = 338 ± 2 kJ/mol; ΔE 4 ± 2 kJ/mol


# CPC(C)=S
  C/P=C(\C)S   Ea = 154 ± 1 kJ/mol; ΔE 12 ± 2 kJ/mol
  C/P=C(/C)S   Ea = 176 ± 1 kJ/mol; ΔE 2 ± 2 kJ/mol
  C=C(S)PC   Ea = 245 ± 2 kJ/mol; ΔE 23 ± 2 kJ/mol
  CC1(C)PS1   Ea = 260 ± 9 kJ/mol; ΔE -51 ± 2 kJ/mol


# CC(C)=NCN.O=NCC1CC1
  CC(C)N(CN)O/N=C/C1CC1   Ea = 174 ± 4 kJ/mol; ΔE 11 ± 4 kJ/mol
  CC(C)=NCNCC(C)CN=O   Ea = 360 ± 9 kJ/mol; ΔE -100 ± 4 kJ/mol


# CC(=O)CONN(N)O
  CC(=O)CO/N=N\N.O   Ea = 110 ± 3 kJ/mol; ΔE -159 ± 3 kJ/mol
  CC(=O)CO/N=N/N.O   Ea = 137 ± 3 kJ/mol; ΔE -146 ± 3 kJ/mol
  CC(=O)CONN=N.O   Ea = 142 ± 3 kJ/mol; ΔE -88 ± 3 kJ/mol
  CC(=O)CONN=O.N   Ea = 176 ± 3 kJ/mol; ΔE -25 ± 3 kJ/mol


# C/C=C(F)/C(C)=C(\F)CN
  CC1=C(F)[C@H](C)[C@@]1(F)CN   Ea = 188 ± 3 kJ/mol; ΔE 4 ± 3 kJ/mol
  C=C(F)C(=C)/C(F)=C/C.N   Ea = 254 ± 3 kJ/mol; ΔE 56 ± 3 kJ/mol
  C/C=C(\F)C(C)=C=CN.F   Ea = 312 ± 3 kJ/mol; ΔE 84 ± 3 kJ/mol


# C1=NC[C@H]2O[C@@H]12.COCC(S)S
  COC[C@H](S)S[C@H]1NC[C@H]2O[C@H]21   Ea = 121 ± 4 kJ/mol; ΔE -83 ± 4 kJ/mol
  COC[C@H](S)SN1C[C@H]2O[C@H]2C1   Ea = 318 ± 4 kJ/mol; ΔE -43 ± 4 kJ/mol


# CN=C=C=C(C)C(O)CBr
  CC#C/C=N/C.O=CCBr   Ea = 182 ± 3 kJ/mol; ΔE 49 ± 3 kJ/mol
  C=N[C]/C=C(\C)C(O)CBr   Ea = 232 ± 3 kJ/mol; ΔE 27 ± 3 kJ/mol
  CC#C/C=N\C.O/C=C\Br   Ea = 237 ± 3 kJ/mol; ΔE 68 ± 3 kJ/mol
  C=C(C#CNC)C(O)CBr   Ea = 278 ± 3 kJ/mol; ΔE 4 ± 3 kJ/mol
  CNC#C/C(C)=C(/O)CBr   Ea = 281 ± 3 kJ/mol; ΔE -21 ± 3 kJ/mol
  CN=C=C=C(C)/C=C\Br.O   Ea = 300 ± 3 kJ/mol; ΔE 62 ± 3 kJ/mol
  C/N=C1\C=C(C)C(CBr)O1   Ea = 325 ± 3 kJ/mol; ΔE -173 ± 3 kJ/mol